Computed reactions, easiest found (electronic energies, gas phase; relative to the pair in contact; products in contact; from a machine-learned potential, ±0.7 kcal/mol)

reaction, reaction energy, barrier (kcal/mol)
CS(=O)(=O)CN=C=O.[Cl-] >> CCl.O=C=NCS(=O)[O-]  +20.2  37.1
CS(=O)(=O)CN=C=O.[Cl-] >> CS(=O)[O-].O=C=NCCl  +23.9  40.9
CS(=O)(=O)CN=C=O.[Cl-] >> CS(=O)(=O)CCl.N#C[O-]  +21.4  41.3
CS(=O)(=O)CN=C=O.[Cl-] >> CS(=O)([O-])=CN=C=O.Cl  +36.0  70.7
COCN=C=O.[Cl-] >> COCCl.N#C[O-]  +10.3  24.1
COCN=C=O.[Cl-] >> C=O.CCl.N#C[O-]  +19.2  36.8
O=C=NCc1ccco1.[Cl-] >> ClCc1ccco1.N#C[O-]  +10.5  28.8
O=C=NCc1ccco1.[Cl-] >> O=C=NC/C(Cl)=C\C=C/[O-]  +26.7  55.8
O=C=NCc1ccco1.[Cl-] >> O=C=NC=C=C/C=C\O.[Cl-]  +26.0  62.6
CP(C)CN=C=O.[C-]#N >> CP(C)C/N=C(\[O-])C#N  -17.3  12.3
CP(C)CN=C=O.[C-]#N >> CP(C)CC#N.N#C[O-]  -28.4  26.4